Calculated relative energies of isomers, eV (electronic energies, gas phase; best shapes found; from a machine-learned potential, ±0.03 eV)

C=C1C(=O)NC[Si]1(C)S  0.00
C[C@]12S[Si@@]1(C)CNC2=O  0.35
C[Si]1(C)CNC(=O)C1=S  0.86
C[C@]12S[Si@@]1(C)CN=C2O  0.89
C[C@]1(C=O)S[Si@@]1(C)C=N  1.48
C=[Si]1SC1(C)C(=O)NC  2.38

C/N=C(O)/C=C/C(C)Br  0.00
C/N=C(O)/C=C\C(C)Br  0.07
C/C=C\C=C(\O)N(C)Br  1.44